Loss of ethane, calculated (gas phase, electronic energies; products apart; closed-shell steps only)

(reaction energy; kcal/mol)
CCC(CCN)OC | CC.CO/C=C\CN | 22 ± 1
CC[C@H](N)[C@@](O)(CC)C(C)C | CC.CCC(O)(C=N)C(C)C | 14 ± 1
CCC(C)(N)C1=CSC1 | CC.CC(=N)C1=CSC1 | 13 ± 1
C/N=N\C | CC.N#N | -65 ± 1
CCC(N)(C#N)CC(F)(F)F | CC.N#CC(=N)CC(F)(F)F | 21 ± 1
CCCNC(=S)C(O)CC | C=NC(=S)C(O)CC.CC | 34 ± 1
C=C(CO)/C(C)=N/SCC | C=C(CO)C(=C)N=S.CC | 47 ± 2
CCC(C)(N)C1=CSC1 | C=C(N)C1=CSC1.CC | 17 ± 1
CCC(N)(F)C#N | CC.N#CC(=N)F | 25 ± 1
CCC(C)(S)CSC | CC.CSCC(C)=S | 17 ± 1
CCC(C)(N)C#N | CC.CC(=N)C#N | 21 ± 1
CC[C@H](N)[C@@](O)(CC)C(C)C | CC.CCC(N)C(=O)C(C)C | 7 ± 1